Easiest reactions found, calculated (gas phase, no zero-point energy; products apart; closed-shell steps only)

C[C@H](N)[C@@](C)(Cl)CCO

| product | barrier (kcal/mol) | reaction energy (kcal/mol) |
|---|---|---|
| C=C(CCO)C(C)N.Cl | 47.9 ± 0.6 | 20.4 ± 0.6 |
| C=C[C@](C)(Cl)[C@H](C)N.O | 70.5 ± 0.6 | 11.8 ± 0.6 |
| C=CC(C)(Cl)CCO.N | 70.8 ± 0.6 | 16.1 ± 0.6 |

* * *

C=C(CN)C(=O)C(C)(C)CC

| product | barrier (kcal/mol) | reaction energy (kcal/mol) |
|---|---|---|
| C=C(C=O)CN.CC=C(C)C | 78.6 ± 0.8 | 21.5 ± 0.8 |
| C=CC(=O)C(C)(C)CC.C=N | 84.3 ± 0.8 | 20.5 ± 0.8 |

* * *

CNC(O)(OC)ON

| product | barrier (kcal/mol) | reaction energy (kcal/mol) |
|---|---|---|
| CNC(=O)ON.CO | 34.2 ± 0.6 | -4.3 ± 0.6 |
| CN.COC(=O)ON | 40.1 ± 0.6 | 0.6 ± 0.6 |
| C/[NH+]=C(\O)O[NH-].CO | 48.0 ± 0.6 | 50.1 ± 0.6 |
| C/N=C(\OC)ON.O | 54.3 ± 0.6 | 13.4 ± 0.6 |

* * *

C=C1CCC1(F)NN

| product | barrier (kcal/mol) | reaction energy (kcal/mol) |
|---|---|---|
| C=C1CC[C-]1[NH+]=N.F | 35.3 ± 0.6 | 26.9 ± 0.6 |
| CC1=C(F)CC1.N=N | 59.3 ± 0.6 | 24.8 ± 0.6 |
| C[C@]12CC[C@@]1(F)N2N | 65.5 ± 0.6 | 13.6 ± 0.6 |
| C=C(N)CCC(=N)F | 73.1 ± 0.6 | -40.3 ± 0.6 |
| C=CCC/C(F)=N/N | 75.9 ± 2.1 | -13.4 ± 0.6 |
| C=C(CC)/C(F)=N\N | 92.2 ± 0.6 | -12.2 ± 0.6 |